Easiest reactions found, calculated (gas phase, electronic energies; products apart; machine-learned potential)

Start: C#CC(OC)(OC)[SiH2]CN
  C#CC(CN)(OC)[SiH2]OC   activation energy 163 ± 3 kJ/mol   ΔE -140 ± 3 kJ/mol
  C=C=C(OC)[SiH2]CN.C=O   activation energy 173 ± 3 kJ/mol   ΔE 17 ± 3 kJ/mol  (loss of formaldehyde)
  C#C/C(OC)=[SiH]/CN.CO   activation energy 297 ± 3 kJ/mol   ΔE 137 ± 3 kJ/mol  (loss of methanol)
  C#CC(=O)[SiH2]CN.COC   activation energy 301 ± 3 kJ/mol   ΔE 38 ± 3 kJ/mol
  COC1(OC)C=CNC[SiH2]1   activation energy 335 ± 3 kJ/mol   ΔE -151 ± 3 kJ/mol
  C=C1NC[SiH2]C1(OC)OC   activation energy 364 ± 3 kJ/mol   ΔE -134 ± 3 kJ/mol

Start: C=C(SC(N)N)C(C)CO
  C/C=C(/C)SC(N)N.C=O   activation energy 194 ± 3 kJ/mol   ΔE 70 ± 3 kJ/mol  (loss of formaldehyde)
  C=C(S)C(C)CO.N=CN   activation energy 229 ± 3 kJ/mol   ΔE 34 ± 3 kJ/mol
  C=C(SC=N)C(C)CO.N   activation energy 235 ± 3 kJ/mol   ΔE 40 ± 3 kJ/mol  (loss of ammonia)
  C=C(C)C(=C)SC(N)N.O   activation energy 282 ± 3 kJ/mol   ΔE 32 ± 3 kJ/mol  (loss of water)
  C=C=C(C)CO.NC(N)S   activation energy 374 ± 3 kJ/mol   ΔE 141 ± 3 kJ/mol
  C=C(CC)SC(N)N.C=O   activation energy 400 ± 3 kJ/mol   ΔE 79 ± 3 kJ/mol  (loss of formaldehyde)

Start: C=C(CO)OCN
  C=N.CC(=O)CO   activation energy 139 ± 2 kJ/mol   ΔE 15 ± 2 kJ/mol
  CC1(OCN)CO1   activation energy 242 ± 2 kJ/mol   ΔE 24 ± 2 kJ/mol
  C=C1CNCO1.O   activation energy 334 ± 2 kJ/mol   ΔE 0 ± 2 kJ/mol  (loss of water)
  C=C(C=O)OCN.[H][H]   activation energy 428 ± 2 kJ/mol   ΔE 97 ± 2 kJ/mol  (loss of hydrogen)

Start: C/C=C\C1=C(NO)C1
  CC/C=C1/C/C1=N\O   activation energy 147 ± 2 kJ/mol   ΔE -46 ± 2 kJ/mol  ([1,5] hydrogen shift)
  CC(O)/C=C1/CC1=N   activation energy 176 ± 9 kJ/mol   ΔE -160 ± 2 kJ/mol  ([1,5] shift of a group)
  C=CC=C=C(C)NO   activation energy 183 ± 3 kJ/mol   ΔE -72 ± 2 kJ/mol
  CC/C=C1C=C\1NO   activation energy 259 ± 2 kJ/mol   ΔE 30 ± 2 kJ/mol  ([1,5] hydrogen shift)

Start: CC/C=C(/F)B(C)CC
  CC/C=C(\C)B(F)CC   activation energy 124 ± 3 kJ/mol   ΔE -186 ± 3 kJ/mol

Start: CC1(C)CNBC(=O)C1
  CC1(C)CBNC1.[C-]#[O+]   activation energy 172 ± 3 kJ/mol   ΔE 12 ± 3 kJ/mol  (loss of carbon monoxide)
  CC1(C)C[NH+]=C(B[O-])C1   activation energy 253 ± 3 kJ/mol   ΔE 57 ± 3 kJ/mol
  C=C(O)BNCC(=C)C   activation energy 271 ± 3 kJ/mol   ΔE 91 ± 3 kJ/mol
  BNCC(C)(C)C=C=O   activation energy 304 ± 3 kJ/mol   ΔE 105 ± 3 kJ/mol
  CC1CCC(=O)BNC1   activation energy 527 ± 9 kJ/mol   ΔE 19 ± 3 kJ/mol